Easiest reactions found, calculated (gas phase, no zero-point energy; reactants and products apart; closed-shell steps only; ±0.7 kcal/mol)

Start: CC(=O)O.O=C/C=C/CCl
  CC(=O)OC(CCl)CC=O   ΔE -14 kcal/mol; barrier 30 kcal/mol  (addition)
  C=C(O)OC(CCl)CC=O   ΔE +12 kcal/mol; barrier 48 kcal/mol  (addition)
  O=C(O)CC(/C=C\O)CCl   ΔE -16 kcal/mol; barrier 49 kcal/mol  (addition)
  C[C@H](O)O[C@H](C=C=O)CCl   ΔE +13 kcal/mol; barrier 58 kcal/mol  (addition)
Start: CC(=O)O.ClC/C=C/c1ccco1
  CC(=O)OC(CCl)Cc1ccco1   ΔE -13 kcal/mol; barrier 37 kcal/mol  (addition)
Start: CC(=O)O.C[Si](C)(C)/C=C/CCl
  CC(=O)OC(CCl)C[Si](C)(C)C   ΔE -16 kcal/mol; barrier 30 kcal/mol  (addition)
  CC(=O)OC(CCCl)[Si](C)(C)C   ΔE -12 kcal/mol; barrier 52 kcal/mol  (addition)
  C[C@H](O)O[C@@H](/C=C\Cl)[Si](C)(C)C   ΔE +15 kcal/mol; barrier 61 kcal/mol  (addition)
  CC(=O)/C(=C\[Si](C)(C)C)CCl.O   ΔE +8 kcal/mol; barrier 81 kcal/mol
Start: CC(=O)O.[SiH3]/C=C/CCl
  CC(=O)OC(C[SiH3])CCl   ΔE -16 kcal/mol; barrier 32 kcal/mol  (addition)
  CC(=O)OC([SiH3])CCCl   ΔE -11 kcal/mol; barrier 37 kcal/mol  (addition)
  CC(O)O[SiH2]/C=C/CCl   ΔE -25 kcal/mol; barrier 38 kcal/mol  (addition)
  CC(=O)O[SiH2]CCCCl   ΔE -53 kcal/mol; barrier 39 kcal/mol
  CC(O)(O)C([SiH3])/C=C\Cl   ΔE +1 kcal/mol; barrier 44 kcal/mol  (addition)
  CC(=O)O[SiH2]/C=C/CCl.[H][H]   ΔE -18 kcal/mol; barrier 45 kcal/mol
  C=C(O)OC([SiH3])CCCl   ΔE +17 kcal/mol; barrier 50 kcal/mol  (addition)
Start: CC(=O)O.CC(=O)O/C=C/CCl
  CC(=O)OC(CCCl)OC(C)=O   ΔE -18 kcal/mol; barrier 43 kcal/mol  (addition)
  CC(=O)OC(/C=C\Cl)C(C)(O)O   ΔE +1 kcal/mol; barrier 49 kcal/mol  (addition)
  CC(=O)OCC(CCl)OC(C)=O   ΔE -16 kcal/mol; barrier 57 kcal/mol  (addition)
  C.CC(=O)OC(=O)O/C=C/CCl   ΔE +9 kcal/mol; barrier 91 kcal/mol
Start: CC/C=C/CCl.FB(F)F
  CC[C@H](F)[C@H](CCl)B(F)F   ΔE +17 kcal/mol; barrier 31 kcal/mol
  CC[C@H](B(F)F)[C@@H](F)CCl   ΔE +19 kcal/mol; barrier 36 kcal/mol
  CC/C(=C/CCl)B(F)F.F   ΔE +30 kcal/mol; barrier 54 kcal/mol
Start: CC(=O)O/C=C\CCl.FB(F)F
  C/C=[O+]/[B-](F)(F)F.O=C/C=C\Cl   ΔE +18 kcal/mol; barrier 61 kcal/mol
Start: ClC/C=C/C1CC1.FB(F)F
  FB(F)[C@H](C1CC1)[C@H](F)CCl   ΔE +21 kcal/mol; barrier 42 kcal/mol
Start: FB(F)F.O=[N+]([O-])/C=C\CCl
  F/C=C\CCl.O=NOB(F)F   ΔE +12 kcal/mol; barrier 54 kcal/mol
Start: CC(=O)C/C=C/CCl.FB(F)F
  CC(=O)C[C@H](F)[C@H](CCl)B(F)F   ΔE +18 kcal/mol; barrier 35 kcal/mol
  CC(=O)C[C@H](B(F)F)[C@@H](F)CCl   ΔE +18 kcal/mol; barrier 37 kcal/mol
Start: FB(F)F.O=C/C=C\CCl
  FB(F)O/C=C\C(F)CCl   ΔE -1 kcal/mol; barrier 18 kcal/mol
  F[B-](F)(F)[O+]1C=CC1CCl   ΔE +11 kcal/mol; barrier 39 kcal/mol
Start: FB(F)F.FC/C=C/CCl
  FC[C@H](B(F)F)[C@@H](F)CCl   ΔE +19 kcal/mol; barrier 36 kcal/mol
  FC[C@H](F)[C@H](CCl)B(F)F   ΔE +18 kcal/mol; barrier 40 kcal/mol
  F.FC/C=C(/CCl)B(F)F   ΔE +30 kcal/mol; barrier 55 kcal/mol